Calculated relative energies of isomers, kJ/mol (gas phase, no zero-point energy; best shapes found)

isomer,energy
COC1=C(S)C1(F)CC(=O)F,0
COC(=C=S)[C@@]1(F)C[C@@]1(O)F,87 ± 3
COC1=C2S[C@](O)(F)C[C@]12F,88 ± 3

isomer,energy
N=C1C(=O)C[C@@H]2O[C@H]1C2=O,0
[NH2+]=C1C(=O)CC=C([O-])C1=O,8 ± 9
NC1=C2OC(CC1=O)C2=O,116 ± 3
N=C1C(=O)CC2OC1=C2O,192 ± 3

isomer,energy
CC(C)C1=NSC([SiH3])=CN1,0
C=C(C)C(=N)N/C=C(/[SiH3])S,32 ± 3
CC(C)=C1NC=C([SiH3])SN1,45 ± 3

isomer,energy
CC(C)(Br)CCS,0
CCC(C)(S)CBr,3 ± 2
CC(C)(CS)CBr,7 ± 2

isomer,energy
CC/C(C)=C\O[SiH2]O,0
C[C@@H]1[C@H](C)O[SiH2][C@H]1O,118 ± 2
C/C=C(/C)C(O)[SiH2]O,136 ± 2
CC[C@@]1(C)O[C@@H]1[SiH2]O,162 ± 2

isomer,energy
CC[C@@]1(C)C[C@@H](NS)[C]N1C,0
CCC(C)(C)N(C)[C]/C=N\S,47 ± 3
CCC(C)(C)N(C)C#CNS,58 ± 3
CC[C@@]1(C)C[C@@H]([C]NS)N1C,111 ± 3